COC(=O)/C=C/N(C)C with 9 partners: lowest computed barriers found (electronic energies, gas phase; relative to separate molecules; from a machine-learned potential, ±0.8 kcal/mol)

| partner | products | barrier (kcal/mol) | reaction energy (kcal/mol) |
|---|---|---|---|
| formonitrile oxide | COC(=O)[C@H]1C=NO[C@@H]1N(C)C | 9.6 | -38.9 |
| formic acid | COC(=O)CC(OC=O)N(C)C | 13.3 | -9.5 |
| phosphaethene | COC1=CC(N(C)C)CPO1 | 18.2 | -17.4 |
| hydrogen sulfide | COC(=O)CC(S)N(C)C | 27.2 | -11.1 |
| methyl hydroperoxide | COOC(CC(=O)OC)N(C)C | 33.0 | -13.1 |
| silane | CO/C(=C/CN(C)C)O[SiH3] | 33.0 | -15.3 |
| pyrrole | COC(=O)C[C@H]([C@H]1C=CC=N1)N(C)C | 33.2 | 2.5 |
| hydroxylamine | COC(=O)CC(NO)N(C)C | 39.1 | -12.4 |
| water | COC(=O)CC(O)N(C)C | 41.9 | -6.3 |